Easiest reactions found, calculated (electronic energies, gas phase; products apart; closed-shell steps only)

Start: O=C(O)COC(=O)CCF
  O=C1COC(O)(CCF)O1   Ea = 47.7 ± 0.7 kcal/mol, ΔE = 9.8 ± 0.7 kcal/mol
  O=C(CO)OC(=O)CCF   Ea = 58.2 ± 0.7 kcal/mol, ΔE = 13.5 ± 0.7 kcal/mol
  OC1=COC(O)(CCF)O1   Ea = 59.6 ± 0.7 kcal/mol, ΔE = 37.3 ± 0.7 kcal/mol
  C=CC(=O)OCC(=O)O.F   Ea = 60.5 ± 0.7 kcal/mol, ΔE = 12.5 ± 0.7 kcal/mol  (loss of hydrogen fluoride)
  O=C(CCF)OC=C(O)O   Ea = 76.0 ± 0.7 kcal/mol, ΔE = 28.3 ± 0.7 kcal/mol  ([1,3] hydrogen shift)
  O=C(O)CO/C(O)=C/CF   Ea = 76.3 ± 0.7 kcal/mol, ΔE = 26.4 ± 0.7 kcal/mol  ([1,3] hydrogen shift)
  O=C(O)CO.O=C=CCF   Ea = 79.9 ± 0.7 kcal/mol, ΔE = 38.0 ± 0.7 kcal/mol
  COC(=O)CCF.O=C=O   Ea = 81.2 ± 0.7 kcal/mol, ΔE = -6.1 ± 0.7 kcal/mol  (loss of carbon dioxide)


Start: CCC1C=C(BO)CC1
  C=C.OBC1C=CCC1   Ea = 63.2 ± 0.6 kcal/mol, ΔE = 32.3 ± 0.6 kcal/mol  (loss of ethylene)
  CC[C@@H]1CC[C@]2(BO2)C1   Ea = 66.5 ± 0.6 kcal/mol, ΔE = 29.7 ± 0.6 kcal/mol
  CC[C@@H]1CC=C[C@H]1BO   Ea = 81.9 ± 2.1 kcal/mol, ΔE = 6.4 ± 0.6 kcal/mol
  C=C(BO)/C=C(\C)CC   Ea = 86.3 ± 0.6 kcal/mol, ΔE = 15.9 ± 0.6 kcal/mol


Start: CCC(C)(C)C(=S)N(C)C
  [CH2-]/[N+](C)=C(\S)C(C)(C)CC   Ea = 49.1 ± 0.7 kcal/mol, ΔE = 46.2 ± 0.7 kcal/mol  ([1,4] hydrogen shift)
  C.CCC1(C)CN(C)C1=S   Ea = 92.4 ± 2.1 kcal/mol, ΔE = 5.6 ± 0.7 kcal/mol  (loss of methane)


Start: C=C1CNC[Si]1(C)[SiH3]
  C[C@@]12CNC[Si@]1(C)[SiH2]2   Ea = 53.6 ± 0.6 kcal/mol, ΔE = 8.2 ± 0.6 kcal/mol
  C=C(C)[Si](C)([SiH3])C=N   Ea = 69.7 ± 0.6 kcal/mol, ΔE = 4.8 ± 0.6 kcal/mol
  C=C[Si](C)([SiH3])CN=C   Ea = 70.3 ± 0.6 kcal/mol, ΔE = 9.9 ± 0.6 kcal/mol
  C=NC/C(C)=[Si](/C)[SiH3]   Ea = 84.5 ± 0.6 kcal/mol, ΔE = 30.0 ± 0.6 kcal/mol
  C[C@@]12CN1C[Si@]2(C)[SiH3]   Ea = 86.5 ± 0.6 kcal/mol, ΔE = 21.4 ± 0.6 kcal/mol
  C=C(CNC)[Si](=C)[SiH3]   Ea = 89.1 ± 0.6 kcal/mol, ΔE = 36.9 ± 0.6 kcal/mol
  C[Si]1([SiH3])CN2CC1C2   Ea = 145.1 ± 0.6 kcal/mol, ΔE = 16.6 ± 0.6 kcal/mol